Isomers, calculated energies in kcal/mol (electronic energies, gas phase; best shapes found; ±0.6 kcal/mol)

isomer,energy
CCC(=O)OCNC,0.0
CNCCC(=O)OC,4.7
C=C(OC)OCNC,34.9

isomer,energy
CNC(=O)C(C#N)C=N,0.0
C/N=C(/O)C(C#N)C=N,17.4
[C-]#[N+]C(=N)CC(=O)NC,17.6
CNC(=O)C1(C=N)C=N1,36.0

isomer,energy
C/C=C1\C=NC(S)=NC1,0.0
C=N/C(=C\N=C=S)CC,4.1
C=[N+]1C(CC)=CN=C1[S-],12.6
CCC12C=NC(=S)N1C2,13.6
CCC1=CN=C2SN2C1,35.1

isomer,energy
CO[C@H](C)S[C@@](C)(F)C(O)=S,0.0
CO[C@H](C)S[C@@]1(O)S[C@@]1(C)F,11.4
C=C(F)[C@](O)(S)S[C@@H](C)OC,16.6

isomer,energy
CCC(N)B1NO1,0.0
C/C=C(\N)BON,0.0
CC(BON)C=N,3.8
C[C@H]1B(ON)[C@@H]1N,26.7
CC1C2[NH2+][B-]12ON,31.7

isomer,energy
C/C(O)=C1\CCOC(=O)S1,0.0
C=C/C(SC(=O)O)=C(\C)O,0.8
CC(=O)C(=S)CCOC=O,9.2
C/C(O)=C(\CC=O)SC=O,13.2
C/C([O-])=C1\CCOC(=O)[SH+]1,46.9